Reactions found by calculation (electronic energies, gas phase; relative to the pair in contact; products in contact)

CC#C/[CH:2]=C/C=[CH2:1].O=[N+:3]=[O:4]>>CC#C[CH:2]1C=C[CH2:1][O:4][N+:3]1=O
formed C1–O4, C2–N3
ΔE -27 ± 1 kcal/mol, activation energy 1 ± 1 kcal/mol

C#C/[CH:1]=C/C=C.[OH-:2]>>[CH-]=C=[C:1]=CC=C.[OH2:2]
broken C1–H3; formed H3–O2
ΔE -3 ± 1 kcal/mol, activation energy 2 ± 1 kcal/mol

C#C/C=C/[CH:1]=C.[OH-:2]>>C#C/C=C/[C-:1]=C.[OH2:2]
broken C1–H3; formed H3–O2
ΔE +7 ± 1 kcal/mol, activation energy 9 ± 1 kcal/mol

C#C/C=[CH:1]/C=C.[OH-:2]>>C#C/C=[C-:1]/C=C.[OH2:2]
broken C1–H3; formed H3–O2
ΔE +5 ± 1 kcal/mol, activation energy 11 ± 1 kcal/mol

C(C=[CH2:2])=[CH2:1].[BH4-:3]>>C(=C/[CH2:2][BH3-:3])/[CH3:1]
broken B3–H4; formed C1–H4, C2–B3
ΔE -29 ± 1 kcal/mol, activation energy 25 ± 1 kcal/mol

C=C[CH:2]=[CH2:1].[BH4-:3]>>C=C[CH:2]([CH3:1])[BH3-:3]
broken B3–H4; formed C1–H4, C2–B3
ΔE -31 ± 1 kcal/mol, activation energy 35 ± 2 kcal/mol

C=CC=[CH2:1].[BH4-:2]>>C=C/C=[CH:1]\[BH3-:2].[H:3][H:4]
broken C1–H3, B2–H4; formed C1–B2, H3–H4
ΔE -4 ± 1 kcal/mol, activation energy 73 ± 1 kcal/mol

C=C[CH:1]=C.[BH4-:2]>>C=C[C:1](=C)[BH3-:2].[H:3][H:4]
broken C1–H3, B2–H4; formed C1–B2, H3–H4
ΔE -3 ± 1 kcal/mol, activation energy 73 ± 1 kcal/mol

C=C/C=[CH:1]/[O:2]c1ccccc1.[Cl-:3]>>C=C/C=[CH:1]/[Cl:3].c1ccc([O-:2])cc1
broken C1–O2; formed C1–Cl3
ΔE +22 ± 1 kcal/mol, activation energy 44 ± 1 kcal/mol

CC(c1ccc(C)cc1)=[CH2:1].[NH4+:2]>>Cc1ccc([C+](C)[CH3:1])cc1.[NH3:2]
broken N2–H3; formed C1–H3
ΔE +8 ± 1 kcal/mol, activation energy 15 ± 1 kcal/mol

C=C(C)[c:1]1ccc(C)c[cH:2]1.[NH4+:3]>>C=C(C)[C@@H:1]1C=CC(C)=C[C@H:2]1[NH3+:3]
broken N3–H4; formed C1–H4, C2–N3
ΔE +22 ± 1 kcal/mol, activation energy 40 ± 1 kcal/mol

CC/C=C/C=[CH2:1].[NH4+:2]>>CC/C=C/[CH+][CH3:1].[NH3:2]
broken N2–H3; formed C1–H3
ΔE +13 ± 1 kcal/mol, activation energy 16 ± 1 kcal/mol

C=C/[CH:2]=[CH:1]/CC.[NH4+:3]>>C=C[CH2:2][CH:1](CC)[NH3+:3]
broken N3–H4; formed C1–N3, C2–H4
ΔE -15 ± 1 kcal/mol, activation energy 34 ± 1 kcal/mol